Calculated reactions and barriers (gas phase, no zero-point energy; products apart; closed-shell steps only)

reactant: C[NH:1][CH2:2][N:3](C)C#[N:4]
product: C[N:1]=[CH2:2].C[N:3]=C=[NH:4]
bonds: broken N1–H5, C2–N3; formed N4–H5
barrier: 36 ± 1 kcal/mol
reaction energy: +22 ± 1 kcal/mol

reactant: CN[CH2:1][N:2](C#N)[CH3:3]
product: CN[CH3:1].N#C[N:2]=[CH2:3]
bonds: broken C1–N2, C3–H4; formed C1–H4
barrier: 62 ± 1 kcal/mol
reaction energy: +24 ± 1 kcal/mol

reactant: CN(C[NH:1]C)[C:2]#[N:3]
product: CN1C[N:1](C)[C:2]1=[NH:3]
bonds: broken N1–H4; formed N1–C2, N3–H4
barrier: 83 ± 1 kcal/mol
reaction energy: +5 ± 1 kcal/mol

reactant: C[N:4](C#[N:5])[CH2:3][NH:2][CH3:1]
product: C[N:4]=C=[N:5][CH3:1].[NH:2]=[CH2:3]
bonds: broken C1–N2, C3–N4; formed C1–N5
barrier: 96 ± 1 kcal/mol
reaction energy: +26 ± 1 kcal/mol

reactant: CC[S:1][C:2](CO)(N(P)OC)[OH:3]
product: CC[SH:1].CON(P)[C:2](CO)=[O:3]
bonds: broken S1–C2, O3–H4; formed S1–H4
barrier: 37 ± 1 kcal/mol
reaction energy: -1 ± 1 kcal/mol

reactant: CCSC(O)(CO)[N:1]([PH2:2])[O:3]C
product: CCSC(O)(CO)[N:1]=[PH2:2][O:3]C
bonds: broken N1–O3; formed P2–O3
barrier: 47 ± 2 kcal/mol
reaction energy: -46 ± 1 kcal/mol

reactant: CCSC(O)(CO)[N:1]([PH2:2])[O:3]C
product: CCSC(O)(CO)[N:1]=[PH:2].C[OH:3]
bonds: broken N1–O3, P2–H4; formed O3–H4
barrier: 48 ± 1 kcal/mol
reaction energy: -16 ± 1 kcal/mol

reactant: P[NH:3]/C(Br)=N\[CH2:2][OH:1]
product: P/[N:3]=C(\Br)N=[CH2:2].[OH2:1]
bonds: broken O1–C2, N3–H4; formed O1–H4
barrier: 28 ± 1 kcal/mol
reaction energy: +14 ± 1 kcal/mol

reactant: PN/C(Br)=[N:3]\[CH2:2][OH:1]
product: PNC(Br)=[NH:3].[O:1]=[CH2:2]
bonds: broken O1–H4, C2–N3; formed N3–H4
barrier: 48 ± 1 kcal/mol
reaction energy: +10 ± 1 kcal/mol

reactant: O[CH2:1]/N=C(/Br)[NH:2]P
product: O/[CH:1]=N/C(Br)=[N:2]/P.[H:3][H:4]
bonds: broken C1–H3, N2–H4; formed H3–H4
barrier: 53 ± 1 kcal/mol
reaction energy: +20 ± 1 kcal/mol

reactant: B[C@H:1]1C(C)(C)C(N)=[CH:2][C@@]1(C)O
product: [BH2-]=[C:1]1C(C)(C)C(=[NH2+])[CH2:2]C1(C)O
bonds: broken C1–H3; formed C2–H3
barrier: 56 ± 1 kcal/mol
reaction energy: +28 ± 1 kcal/mol

reactant: B[C@H:1]1C(C)(C)C(N)=C[C@:2]1(O)[CH3:3]
product: B[C:1]1=[C:2](O)C=C(N)C1(C)C.[CH4:3]
bonds: broken C1–H4, C2–C3; formed C3–H4
barrier: 81 ± 1 kcal/mol
reaction energy: -5 ± 1 kcal/mol

reactant: B[C@H]1C(C)(C)C(N)=C[C@@:1]1([CH3:2])[OH:3]
product: BC1C(C)(C)C(N)=C[C:1]1=[O:3].[CH4:2]
bonds: broken C1–C2, O3–H4; formed C2–H4
barrier: 86 ± 1 kcal/mol
reaction energy: -1 ± 1 kcal/mol